Substituent effects on [R]CC(=O)SC with methanethiol, computed (gas phase, no zero-point energy; reactants and products apart; closed-shell steps only; lowest routes found; from a machine-learned potential)

R = isopropyl: CS.CSC(=O)CC(C)C → CC(C)CC=O.CSSC

| R | barrier (kJ/mol) | reaction energy (kJ/mol) |
|---|---|---|
| vinyl | 320 ± 9 | 33 ± 3 |
| dimethylamino | 322 ± 9 | 35 ± 3 |
| H | 324 ± 9 | 32 ± 2 |
| chloromethyl | 325 ± 9 | 32 ± 3 |
| trifluoromethyl | 329 ± 9 | 28 ± 3 |
| aminomethyl | 335 ± 9 | 31 ± 3 |
| isopropyl | 341 ± 9 | 34 ± 3 |